Computed reactions, easiest found (electronic energies, gas phase; relative to separate molecules; products apart, ions in contact; closed-shell steps only)

Reactions of C=NP(C)CC
- C/N=P/C.C=C: activation energy 208 ± 2 kJ/mol, ΔE = +141 ± 2 kJ/mol

Reactions of CC(=S)/C=N\C=C=N
- C[C@]12S[C@H]1N=CC2=N: activation energy 81 ± 3 kJ/mol, ΔE = -132 ± 2 kJ/mol
- C/C(S)=C/N=C=C=N: activation energy 98 ± 3 kJ/mol, ΔE = +49 ± 2 kJ/mol
- C=C1SC1/N=C\C=N: activation energy 197 ± 9 kJ/mol, ΔE = +19 ± 2 kJ/mol

Reactions of NS[C@H]1CN[C@]1(Br)OO
- N/[S+]=C/CNC(=O)Br.[OH-]: activation energy 131 ± 9 kJ/mol, ΔE = +8 ± 9 kJ/mol
- NSC1CN=C1Br.OO: activation energy 240 ± 3 kJ/mol, ΔE = +82 ± 3 kJ/mol
- N=C(OO)C(CBr)SN: activation energy 249 ± 3 kJ/mol, ΔE = -80 ± 3 kJ/mol

Reactions of C/C(S)=C(/O)CCN
- C[C@H](S)[C@]1(O)CCN1: activation energy 290 ± 2 kJ/mol, ΔE = +33 ± 2 kJ/mol
- CC(S)=C=CCN.O: activation energy 340 ± 2 kJ/mol, ΔE = +133 ± 2 kJ/mol

Reactions of CC1=C=NSCNC1C
- C[C@H](C#N)[C@H](C)NC=S: activation energy 79 ± 9 kJ/mol, ΔE = -215 ± 3 kJ/mol
- C[C@H]1NCS[C@]1(C)C#N: activation energy 84 ± 9 kJ/mol, ΔE = -201 ± 3 kJ/mol
- C=NC(C)C(C)=C=NS: activation energy 133 ± 3 kJ/mol, ΔE = +12 ± 3 kJ/mol
- CC#CNSC/N=C\C: activation energy 198 ± 3 kJ/mol, ΔE = +62 ± 3 kJ/mol

Reactions of OC1CC/C1=N/Cl
- Cl.N#CCCC=O: activation energy 121 ± 2 kJ/mol, ΔE = -144 ± 2 kJ/mol
- OC1CCN=C1Cl: activation energy 209 ± 2 kJ/mol, ΔE = -160 ± 2 kJ/mol
- Cl/N=C1\C=CC1.O: activation energy 318 ± 2 kJ/mol, ΔE = +66 ± 2 kJ/mol
- ClN[C@]12CC[C@H]1O2: activation energy 318 ± 2 kJ/mol, ΔE = +101 ± 2 kJ/mol
- O=CCC/C=N/Cl: activation energy 342 ± 2 kJ/mol, ΔE = -50 ± 2 kJ/mol
- CC/C(C=O)=N/Cl: activation energy 346 ± 2 kJ/mol, ΔE = -42 ± 2 kJ/mol
- OC1CC=C1NCl: activation energy 358 ± 2 kJ/mol, ΔE = +59 ± 2 kJ/mol

Reactions of CCN(C)/C(=N/Cl)C1CO1
- CCN(C)/C(=N/Cl)C(C)=O: activation energy 259 ± 9 kJ/mol, ΔE = -107 ± 3 kJ/mol

Reactions of C=C/C=C1\CNC1(F)CC
- C=C/C=C1\CN=C1CC.F: activation energy 168 ± 3 kJ/mol, ΔE = +43 ± 3 kJ/mol
- C=CC(F)C1=C(CC)NC1: activation energy 202 ± 3 kJ/mol, ΔE = +47 ± 3 kJ/mol
- C/C=C/C1=CNC1(F)CC: activation energy 299 ± 3 kJ/mol, ΔE = +5 ± 3 kJ/mol
- C/C=C/[C@]12CN[C@@]1(F)[C@@H]2C: activation energy 383 ± 3 kJ/mol, ΔE = +65 ± 3 kJ/mol

Reactions of C#C/C(=C\Br)C1(N)SC1=N
- C#C/C(=C\Br)C(N)(S)C#N: activation energy 228 ± 3 kJ/mol, ΔE = -47 ± 3 kJ/mol

Reactions of C=C(N)CCOC
- COCCC(C)=N: activation energy 265 ± 2 kJ/mol, ΔE = -20 ± 2 kJ/mol
- [CH-]=C([NH3+])CCOC: activation energy 312 ± 2 kJ/mol, ΔE = +291 ± 2 kJ/mol
- C=C([NH3+])[CH-]COC: activation energy 328 ± 2 kJ/mol, ΔE = +235 ± 2 kJ/mol
- C=C=N.CCOC: activation energy 451 ± 2 kJ/mol, ΔE = +117 ± 2 kJ/mol

Reactions of O=C1NCNC1=S
- O=C1NCN=C1S: activation energy 168 ± 2 kJ/mol, ΔE = +1 ± 2 kJ/mol
- OC1=NCNC1=S: activation energy 216 ± 2 kJ/mol, ΔE = +19 ± 2 kJ/mol
- O=C1[NH2+]CN=C1[S-]: activation energy 340 ± 2 kJ/mol, ΔE = +191 ± 2 kJ/mol
- [O-]C1=NC[NH2+]C1=S: activation energy 346 ± 2 kJ/mol, ΔE = +222 ± 2 kJ/mol
- O=C=NCNC=S: activation energy 395 ± 2 kJ/mol, ΔE = +39 ± 2 kJ/mol
- N=CNC(=S)C=O: activation energy 403 ± 2 kJ/mol, ΔE = +92 ± 2 kJ/mol

Reactions of C/C=N/CC#N.Cc1csc(S)c1
- C=C1C=C(S)SC1C(=N)C/N=C/C: activation energy 166 ± 4 kJ/mol, ΔE = +29 ± 4 kJ/mol
- C=C1C=C(S)S[C@H]1[C@H](C)NCC#N: activation energy 166 ± 4 kJ/mol, ΔE = -1 ± 4 kJ/mol
- C=CN(CC#N)C1(C)C=C(S)SC1: activation energy 190 ± 4 kJ/mol, ΔE = +22 ± 4 kJ/mol
- C/C=N/C=C=NC1(S)CC(C)=CS1: activation energy 216 ± 4 kJ/mol, ΔE = +107 ± 4 kJ/mol